Easiest reactions found, calculated (gas phase, no zero-point energy; products apart; from a machine-learned potential)

From C[BH2-]O/C(CCC)=[S+]\C
→ CBOC(CCC)SC: ΔE -30.8 ± 0.6 kcal/mol; barrier 17.3 ± 0.6 kcal/mol  ([1,3] hydrogen shift)
→ C=C(OBC)SC.CC: ΔE -7.4 ± 0.6 kcal/mol; barrier 67.3 ± 0.7 kcal/mol  (loss of ethane)
→ C=C.C=C([OH+][BH2-]C)SC: ΔE 51.4 ± 0.6 kcal/mol; barrier 69.2 ± 0.6 kcal/mol  (loss of ethylene)
→ BCC(=O)CCC.CS: ΔE 21.8 ± 0.6 kcal/mol; barrier 80.8 ± 0.6 kcal/mol  (loss of methanethiol)

* * *

From C=C(C)N1CP1
→ CC1=NCPC1: ΔE -27.9 ± 0.5 kcal/mol; barrier 46.4 ± 2.0 kcal/mol  ([1,3] shift of a group)
→ C=[PH]=NC(=C)C: ΔE 12.5 ± 0.4 kcal/mol; barrier 47.9 ± 2.0 kcal/mol  (ring opening)
→ C=C(C)/N=C\P: ΔE -1.0 ± 0.4 kcal/mol; barrier 50.3 ± 2.0 kcal/mol
→ CC(C)=[N+]1C[P-]1: ΔE 9.7 ± 0.4 kcal/mol; barrier 52.4 ± 2.0 kcal/mol  ([1,4] hydrogen shift)

* * *

From C=C(C=O)C(C)(C=S)CN
→ C[C@]1(CN)C2=CO[C@H]1SC2: ΔE 35.4 ± 0.8 kcal/mol; barrier 44.2 ± 0.7 kcal/mol
→ C/C(C=O)=C(/C)C=S.C=N: ΔE 17.9 ± 0.7 kcal/mol; barrier 45.9 ± 0.7 kcal/mol
→ C=C(C#[O+])C(C)(CN)C[S-]: ΔE 45.0 ± 2.2 kcal/mol; barrier 48.8 ± 2.1 kcal/mol  ([1,4] hydrogen shift)

* * *

From CC1NC(=O)C(N)=C1O
→ CC1N=C(O)C(N)=C1O: ΔE 12.8 ± 0.6 kcal/mol; barrier 53.0 ± 0.6 kcal/mol  ([1,3] hydrogen shift)
→ C[C@H]1NC(=O)C(=N)[C@H]1O: ΔE 6.0 ± 0.7 kcal/mol; barrier 63.1 ± 0.6 kcal/mol
→ C[C@H]1NC(=O)C(=N)[C@@H]1O: ΔE 5.6 ± 0.6 kcal/mol; barrier 63.1 ± 0.6 kcal/mol
→ CC(N[C]O)C(O)=C=N: ΔE 80.3 ± 0.6 kcal/mol; barrier 84.1 ± 0.6 kcal/mol
→ CC(N=C=O)/C(O)=C/N: ΔE 17.1 ± 0.6 kcal/mol; barrier 87.0 ± 0.6 kcal/mol
→ C[C@H]1N=C([O-])C(=[NH2+])[C@H]1O: ΔE 38.2 ± 0.6 kcal/mol; barrier 87.4 ± 0.6 kcal/mol  (hydrogen shift)
→ CC1NC(O)=C(N)C1=O: ΔE 6.7 ± 0.6 kcal/mol; barrier 98.2 ± 0.6 kcal/mol  ([1,5] hydrogen shift)

* * *

From C=C1CN=C=C1POC=S
→ N#CC(POC=S)=C1CC1: ΔE -43.1 ± 2.1 kcal/mol; barrier 23.2 ± 2.2 kcal/mol  ([1,5] shift of a group)

* * *

From O[C@H]1C(=S)[C@@H]1F
→ O=C/C(S)=C\F: ΔE -35.4 ± 0.4 kcal/mol; barrier 5.6 ± 0.4 kcal/mol
→ OC1S/C1=C\F: ΔE -18.7 ± 0.4 kcal/mol; barrier 11.8 ± 0.4 kcal/mol  ([1,3] shift of a group)
→ O/C(C=S)=C\F: ΔE -30.2 ± 0.4 kcal/mol; barrier 46.9 ± 0.4 kcal/mol
→ OC(=C=S)CF: ΔE -18.3 ± 0.4 kcal/mol; barrier 67.6 ± 2.0 kcal/mol